Calculated reaction energies (gas phase, electronic energies; reactants and products apart; closed-shell steps only; machine-learned potential, ±0.5 kcal/mol)

From COOC[N+](=O)[O-]
→ CO.O=C[N+](=O)[O-]: energy change -42 kcal/mol  (loss of methanol)
→ C=O.C=O.O=NO: energy change -30 kcal/mol
→ COOCON=O: energy change -2 kcal/mol  ([1,2] shift of a group)


From C#CCOOC
→ C#CC=O.CO: energy change -47 kcal/mol  (loss of methanol)


From CC(=O)O.COOCC(N)=O
→ COOCC(N)(O)OC(C)=O: energy change 4 kcal/mol  (addition)
→ COOCC(=N)OC(C)(O)O: energy change 12 kcal/mol  (addition)


From CC(=O)O.COOC
→ C=O.CC(=O)O.CO: energy change -43 kcal/mol  (loss of formaldehyde)
→ COOC(C)(O)OC: energy change 2 kcal/mol